Loss of methanethiol, calculated (gas phase, no zero-point energy; products apart; closed-shell steps only)

barrier, reaction energy in eV
CSN(O)c1cnn(C)c1 → CS.Cn1cc(N=O)cn1: 1.99 ± 0.09, +0.57 ± 0.03
C=C([C@H](C)Br)[C@H](C)CSC → C=C(C)C(=C)C(C)Br.CS: 3.07 ± 0.03, +0.90 ± 0.03
C=CC(N)(SC)C(=C)C=N → C=CC(=N)C(=C)C=N.CS: 2.12 ± 0.03, +0.59 ± 0.03
CSC1CC=CC(=O)C1 → CS.O=C1C=CC=CC1: 2.97 ± 0.03, +0.85 ± 0.03
CCC(C)/C(=C\N)SC → CCC(C)=C=CN.CS: 3.92 ± 0.03, +1.57 ± 0.03
CS[C@H]1C[Si@H]1F → CS.F[SiH]1C=C1: 3.01 ± 0.02, +1.05 ± 0.02
CNC(S)(SC)C(=O)O → CNC(=S)C(=O)O.CS: 1.42 ± 0.03, +0.09 ± 0.03
CSC(O)C(=O)CCl → CS.O=CC(=O)CCl: 2.26 ± 0.02, +0.94 ± 0.02
C=C(S)[C@H]1CC[C@H]1SC → C=C(S)C1C=CC1.CS: 3.21 ± 0.03, +1.21 ± 0.03
CSCC(O)SC → CS.CSCC=O: 2.14 ± 0.02, +0.60 ± 0.02